Calculated reactions and barriers (gas phase, no zero-point energy; products apart; from a machine-learned potential)

reactant: NC1=C2CC[CH:1]2[O:2]1
product: NC(C1=[CH:1]CC1)=[O:2]
bonds: broken C1–O2
barrier: 45 ± 2 kJ/mol
reaction energy: -236 ± 2 kJ/mol

reactant: C=CCCC([NH2:1])[SH:2]
product: C=CCCC([NH3+:1])[S-:2]
bonds: broken S2–H3; formed N1–H3
barrier: 131 ± 2 kJ/mol
reaction energy: 85 ± 2 kJ/mol

reactant: C=CCC[CH:1]([NH2:2])[SH:3]
product: C=CCC[CH:1]=[NH:2].[SH2:3]
bonds: broken C1–S3, N2–H4; formed S3–H4
barrier: 177 ± 2 kJ/mol
reaction energy: 69 ± 2 kJ/mol

reactant: NC(CC[CH:2]=[CH2:1])[SH:3]
product: N[C@H]1CC[C@@H:2]([CH3:1])[S:3]1
bonds: broken S3–H4; formed C1–H4, C2–S3
barrier: 218 ± 2 kJ/mol
reaction energy: -90 ± 2 kJ/mol

reactant: NC(CC[CH:2]=[CH2:1])[SH:3]
product: N[C@H]1CC[C@H:2]([CH3:1])[S:3]1
bonds: broken S3–H4; formed C1–H4, C2–S3
barrier: 222 ± 2 kJ/mol
reaction energy: -91 ± 2 kJ/mol

reactant: NC(CC[CH:2]=[CH2:1])[SH:3]
product: NC1CC[CH2:2][CH2:1][S:3]1
bonds: broken S3–H4; formed C1–S3, C2–H4
barrier: 243 ± 9 kJ/mol
reaction energy: -91 ± 2 kJ/mol

reactant: SC(CC[CH:2]=[CH2:1])[NH2:3]
product: S[C@@H]1CC[C@H:2]([CH3:1])[NH:3]1
bonds: broken N3–H4; formed C1–H4, C2–N3
barrier: 248 ± 2 kJ/mol
reaction energy: -56 ± 2 kJ/mol

reactant: C1S/C(=N/[CH2:2][Br:1])[NH:3]1
product: C1SC(N=[CH2:2])=[N:3]1.[BrH:1]
bonds: broken Br1–C2, N3–H4; formed Br1–H4
barrier: 73 ± 2 kJ/mol
reaction energy: 104 ± 2 kJ/mol

reactant: CS[C@](C)(F)C1=C[C:1](=S)[C@@H:2]1O
product: CSC(C)(F)/C(C=[C:1]=S)=[CH:2]\O
bonds: broken C1–C2
barrier: 112 ± 3 kJ/mol
reaction energy: -13 ± 3 kJ/mol

reactant: CS[C@](C)(F)C1=C[C:1](=S)[C@@H:2]1O
product: CSC(C)(F)/C(C=[C:1]=S)=[CH:2]/O
bonds: broken C1–C2
barrier: 161 ± 3 kJ/mol
reaction energy: -15 ± 3 kJ/mol

reactant: CS[C@](C)(F)C1=C[C:1](=[S:2])[C@@H:3]1[OH:4]
product: CS[C@](C)(F)C1=C[C@H:1]([SH:2])[C:3]1=[O:4]
bonds: broken C3–H5, O4–H6; formed C1–H5, S2–H6
barrier: 262 ± 3 kJ/mol
reaction energy: -30 ± 3 kJ/mol

reactant: CS[C@](C)(F)[C:1]1=[CH:2]C(=S)[C@@H]1[OH:3]
product: CS[C@](C)(F)[C@:1]12[C@H](C(=S)[CH2:2]1)[O:3]2
bonds: broken O3–H4; formed C1–O3, C2–H4
barrier: 330 ± 3 kJ/mol
reaction energy: 73 ± 3 kJ/mol

reactant: CS[C@](C)(F)C1=CC(=[S:1])[C@@H:2]1[OH:3]
product: CSC(C)(F)C1=CC([S:1][OH:3])=[CH:2]1
bonds: broken C2–O3; formed S1–O3
barrier: 393 ± 9 kJ/mol
reaction energy: 209 ± 3 kJ/mol

reactant: CO[C:1]1(C)C(N)=C(C)[CH2:2]1
product: CO/[C:1](C)=C(\N)C(C)=[CH2:2]
bonds: broken C1–C2
barrier: 139 ± 3 kJ/mol
reaction energy: -10 ± 3 kJ/mol

reactant: C[C:3]1([O:2][CH3:1])C[C:4](C)=C1N
product: C[C:3]1=C(N)[CH:4](C)C1.[CH2:1]=[O:2]
bonds: broken C1–H5, O2–C3; formed C4–H5
barrier: 206 ± 3 kJ/mol
reaction energy: 59 ± 3 kJ/mol

reactant: CC1=C(N)[C:2](C)([O:1]C)[CH2:3]1
product: CC1=C(N)[C:2](C)=[CH:3]1.C[OH:1]
bonds: broken O1–C2, C3–H4; formed O1–H4
barrier: 350 ± 3 kJ/mol
reaction energy: 224 ± 3 kJ/mol

reactant: CO[C:1]1(C)CC(C)=[C:2]1[NH2:3]
product: CO[CH:1](C)CC(C)=[C:2]=[NH:3]
bonds: broken C1–C2, N3–H4; formed C1–H4
barrier: 396 ± 3 kJ/mol
reaction energy: 25 ± 3 kJ/mol

reactant: CN/[C:1](Br)=C/[NH:2][CH2:3][NH2:4]
product: CN[CH:1](Br)C=[NH:2].[CH2:3]=[NH:4]
bonds: broken N2–C3, N4–H5; formed C1–H5
barrier: 214 ± 2 kJ/mol
reaction energy: 49 ± 2 kJ/mol

reactant: CN/C(Br)=C/[NH:1][CH2:2][NH2:3]
product: CN/C(Br)=C/[N:1]=[CH2:2].[NH3:3]
bonds: broken N1–H4, C2–N3; formed N3–H4
barrier: 230 ± 2 kJ/mol
reaction energy: 59 ± 2 kJ/mol

reactant: CN/C(Br)=C/[NH:1][CH2:2][NH2:3]
product: CN/C(Br)=C/[NH2:1].[CH2:2]=[NH:3]
bonds: broken N1–C2, N3–H4; formed N1–H4
barrier: 250 ± 2 kJ/mol
reaction energy: 79 ± 2 kJ/mol

reactant: C/C=C(/S)O[C@@:1]1([NH2:2])[CH2:3][C@@H:4]1[Cl:5]
product: C/C=C(/S)O[C:1](=[NH:2])[CH:4]=[CH2:3].[ClH:5]
bonds: broken C1–C3, N2–H6, C4–Cl5; formed Cl5–H6
barrier: 137 ± 3 kJ/mol
reaction energy: -26 ± 3 kJ/mol

reactant: C/C=[C:1](/[SH:2])[O:3][C@@]1(N)C[C@@H]1Cl
product: CC=[C:1]=[S:2].N[C@]1([OH:3])C[C@@H]1Cl
bonds: broken C1–O3, S2–H4; formed O3–H4
barrier: 184 ± 3 kJ/mol
reaction energy: 69 ± 3 kJ/mol

reactant: CN1S[BH:1]N1[CH2:2][F:3]
product: CN1S[BH-:1]([F:3])[N+]1=[CH2:2]
bonds: broken C2–F3; formed B1–F3
barrier: 130 ± 2 kJ/mol
reaction energy: -68 ± 2 kJ/mol

reactant: C[N:1]1N(CF)B[S:2]1
product: C/[N:1]=[N+](\[BH-]=[S:2])CF
bonds: broken N1–S2
barrier: 159 ± 9 kJ/mol
reaction energy: 59 ± 2 kJ/mol

reactant: C[N:1]1S[BH:2]N1CF
product: C[N+:1]12S[BH-:2]1N2CF
bonds: formed N1–B2
barrier: 165 ± 2 kJ/mol
reaction energy: 125 ± 2 kJ/mol

reactant: C[N:1]1N([CH2:3]F)B[S:2]1
product: C[NH:1]/[N+]([BH-]=[S:2])=[CH:3]/F
bonds: broken N1–S2, C3–H4; formed N1–H4
barrier: 294 ± 2 kJ/mol
reaction energy: 32 ± 2 kJ/mol